Calculated relative energies of isomers, kcal/mol (gas phase, no zero-point energy; best shapes found; from a machine-learned potential, ±0.7 kcal/mol)

C=C=C(NC)OC(C)(C)C  0
CNC#CCOC(C)(C)C  8
CN[C]/C=C\OC(C)(C)C  13